Easiest reactions found, calculated (gas phase, electronic energies; reactants and products apart; closed-shell steps only; machine-learned potential)

Start: PC1=CCC=C1

| product | barrier (kJ/mol) | reaction energy (kJ/mol) |
|---|---|---|
| PC1=CC=CC1 | 118 ± 2 | -7 ± 2 |
| P=C1C=CCC1 | 284 ± 2 | -11 ± 2 |

* * *

Start: C/N=C(/N)C#N.O[C@@H]1C[C@@H]1SS

| product | barrier (kJ/mol) | reaction energy (kJ/mol) |
|---|---|---|
| C/N=C(/N)C(=N)SS[C@H]1C[C@H]1O | 171 ± 4 | -58 ± 4 |
| C/N=C(/N)[C]NSS[C@H]1C[C@H]1O | 202 ± 4 | +159 ± 4 |

* * *

Start: ClC1=CC1.S=C1C[C@@H]2O[C@H]12

| product | barrier (kJ/mol) | reaction energy (kJ/mol) |
|---|---|---|
| C=C[C@]1(Cl)S[C@]12C[C@@H]1O[C@@H]12 | 78 ± 3 | -246 ± 3 |
| ClC1(SC2=C[C@@H]3O[C@H]23)CC1 | 106 ± 3 | -140 ± 3 |

* * *

Start: CC(=N)SC/C(O)=C/S

| product | barrier (kJ/mol) | reaction energy (kJ/mol) |
|---|---|---|
| C[C@@]1(N)SCC(=O)[C@@H]1S | 157 ± 3 | -78 ± 3 |
| C=C(O)C(S)NC(C)=S | 159 ± 3 | -12 ± 3 |
| CC1(N)O/C(=C\S)CS1 | 169 ± 3 | -12 ± 3 |
| CC#N.O=C(CS)CS | 200 ± 3 | +13 ± 3 |
| C=C1NC(O)(CS)CS1 | 227 ± 3 | -36 ± 3 |
| CSC(C)=N.O=C=CS | 406 ± 3 | +88 ± 3 |

* * *

Start: FC1=CC(F)O1.S=C1NO1

| product | barrier (kJ/mol) | reaction energy (kJ/mol) |
|---|---|---|
| O=C1N[C@@H]2[C@@H](F)O[C@]2(F)S1 | 12 ± 3 | -482 ± 3 |

* * *

Start: C[C@@H]1C(=O)[C@@H]2[C@@H](O)C[C@]12C

| product | barrier (kJ/mol) | reaction energy (kJ/mol) |
|---|---|---|
| C/C=C(/C)CC(O)C=C=O | 122 ± 2 | -10 ± 2 |
| C[C@@H]1C(O)=C[C@]1(C)CC=O | 252 ± 2 | +5 ± 2 |
| C[C@]1(C=O)[C@@H]2[C@@H](O)C[C@@]21C | 283 ± 2 | +35 ± 2 |
| C[C@@H]1C(=O)C[C@]1(C)CC=O | 308 ± 2 | -54 ± 2 |

* * *

Start: C=C([C@@H](N)ON)[C@](C)(Cl)OO

| product | barrier (kJ/mol) | reaction energy (kJ/mol) |
|---|---|---|
| C=C(C=N)C(C)(Cl)OO.NO | 210 ± 4 | +87 ± 3 |
| C=C([C-](N)O[NH3+])C(C)(Cl)OO | 270 ± 3 | +255 ± 3 |
| C=C(Cl)C(=C)C(N)ON.OO | 311 ± 3 | +103 ± 3 |

* * *

Start: CP1#CC2=C(CO1)C2

| product | barrier (kJ/mol) | reaction energy (kJ/mol) |
|---|---|---|
| C=C1C#CP(C)OC1 | 4 ± 2 | -228 ± 2 |
| C=C1CC1=C=[P+](C)[O-] | 31 ± 3 | -168 ± 2 |
| CC1=POCC2=C1C2 | 74 ± 2 | -212 ± 2 |
| C1OP2CC2C2=C1C2 | 103 ± 2 | -214 ± 2 |

* * *

Start: C=C1CC=C=C(CO)O1

| product | barrier (kJ/mol) | reaction energy (kJ/mol) |
|---|---|---|
| O=C1CC(C#CCO)C1 | 119 ± 2 | -85 ± 2 |
| C=C1OC(CO)=C2CC12 | 238 ± 2 | +21 ± 2 |
| CC12CC=C=C(CO1)O2 | 269 ± 2 | +28 ± 2 |
| CC(=O)CC=C=C=CO | 303 ± 9 | -89 ± 2 |

* * *

Start: C=C1SC(C)C/C1=C/C

| product | barrier (kJ/mol) | reaction energy (kJ/mol) |
|---|---|---|
| C=CC/C(=C/C)C(C)=S | 250 ± 3 | +80 ± 3 |
| C=C=C(C=C)CC(C)S | 320 ± 3 | +135 ± 3 |
| C=C[C@@]12C[C@H](C)S[C@@H]1C2 | 324 ± 9 | +55 ± 3 |
| C/C=C(/C=C/C)C(C)=S | 342 ± 3 | +59 ± 3 |

* * *

Start: CNOCOC.O=c1son(Cl)c1=S

| product | barrier (kJ/mol) | reaction energy (kJ/mol) |
|---|---|---|
| COCON(C)C1(O)SON(Cl)C1=S | 114 ± 4 | -34 ± 4 |
| COCON(C)SC1C(=O)SON1Cl | 148 ± 4 | -53 ± 4 |
| C=N.COCOC1(O)SON(Cl)C1=S | 266 ± 4 | -101 ± 4 |

* * *

Start: CC(C)(N)OS.O=C1NON1Br

| product | barrier (kJ/mol) | reaction energy (kJ/mol) |
|---|---|---|
| CC(C)(NC1(O)NON1Br)OS | 128 ± 4 | -11 ± 4 |
| CC(C)(NC(=O)N(Br)ON)OS | 130 ± 4 | -99 ± 4 |